Loss of water, calculated (electronic energies, gas phase; products apart; closed-shell steps only)

(reaction energy, barrier; kJ/mol)
COC1CC=CC1(O)O → COC1CC=CC1=O.O: +25 ± 2, 177 ± 2
NC(NO)SN(N)C#CCl → N=C(N)SN(N)C#CCl.O: -147 ± 3, 269 ± 3
CCCOC(O)(CC)CCl → C/C=C(\CCl)OCCC.O: +74 ± 3, 275 ± 3
OCCC(Cl)C(F)(F)F → C=CC(Cl)C(F)(F)F.O: +62 ± 3, 293 ± 3
CCC(Cl)CO → C=C(Cl)CC.O: +54 ± 2, 315 ± 2
CON[C@](O)(OC)[C@H]1C[C@@H]1O → CON/C(OC)=C1\CC1O.O: +129 ± 3, 321 ± 3